Calculated barriers (electronic energies, gas phase; from a machine-learned potential)

reactant: F[CH:1]1C(Br)=C[CH2:2]1
product: F/[CH:1]=C(\Br)C=[CH2:2]
bonds: broken C1-C2
barrier: 132 ± 2 kJ/mol

reactant: FC1[CH2:1][CH:2]=[C:3]1[Br:4]
product: FC1[CH2:1]/[C:3]1=[CH:2]/[Br:4]
bonds: broken C1-C2, C3-Br4; formed C1-C3, C2-Br4
barrier: 348 ± 9 kJ/mol

reactant: BrC1=C[CH2:3][CH:2]1[F:1]
product: BrC1=C[CH:3]=[CH:2]1.[FH:1]
bonds: broken F1-C2, C3-H4; formed F1-H4
barrier: 351 ± 2 kJ/mol

reactant: BrC1=[CH:4][CH2:3][CH:2]1[F:1]
product: BrC1=[CH:4][CH:2]1[CH2:3][F:1]
bonds: broken F1-C2, C3-C4; formed F1-C3, C2-C4
barrier: 402 ± 2 kJ/mol

reactant: F[CH:1]1C(Br)=C[CH2:2]1
product: F[C:1]1=[CH:2]C=C1Br.[H:3][H:4]
bonds: broken C1-H3, C2-H4; formed H3-H4
barrier: 431 ± 2 kJ/mol